Computed reactant, transition state and product (electronic energies, gas phase; machine-learned potential, ±1.5 kJ/mol)

C=C=CC(C)(C)C(C)O → C=CC=C(C)C.C=CO

Reactant (Å):
C 2.621 1.073 -1.775
C 1.865 0.222 -1.129
C 1.102 -0.621 -0.487
C -0.376 -0.443 -0.214
C -0.909 0.840 -0.838
C -1.111 -1.645 -0.812
C -0.578 -0.456 1.320
C 0.119 0.678 2.049
O -1.961 -0.484 1.659
H 3.151 1.857 -1.251
H 2.739 1.012 -2.848
H 1.550 -1.542 -0.120
H -0.812 0.795 -1.922
H -1.968 0.962 -0.607
H -0.366 1.719 -0.497
H -2.177 -1.579 -0.603
H -0.959 -1.679 -1.891
H -0.740 -2.578 -0.386
H -0.188 -1.409 1.685
H -0.300 1.642 1.757
H 1.184 0.697 1.830
H -0.017 0.560 3.123
H -2.292 0.416 1.618

Transition state (Å), 248 kJ/mol above it:
C 2.677 1.311 -0.795
C 1.739 0.484 -0.357
C 1.031 -0.679 -0.629
C -0.363 -0.647 -0.641
C -1.033 0.574 -1.217
C -1.132 -1.930 -0.806
C -0.733 -0.225 1.445
C 0.226 0.727 1.854
O -2.071 0.101 1.369
H 3.026 2.132 -0.183
H 3.114 1.205 -1.780
H 1.519 -1.630 -0.423
H -0.946 0.558 -2.304
H -2.092 0.593 -0.966
H -0.560 1.493 -0.869
H -2.093 -1.865 -0.295
H -1.336 -2.123 -1.861
H -0.577 -2.779 -0.408
H -0.620 -1.263 1.716
H -0.137 1.725 2.072
H 1.099 0.842 0.797
H 0.989 0.380 2.540
H -2.153 1.056 1.396

Product (Å), at 17 kJ/mol:
C 3.046 0.129 -0.027
C 1.794 0.297 -0.476
C 0.957 -0.804 -0.922
C -0.322 -0.727 -1.332
C -1.116 0.542 -1.413
C -1.071 -1.960 -1.736
C -0.791 0.540 2.051
C -0.194 1.591 2.606
O -2.126 0.268 2.077
H 3.641 0.966 0.305
H 3.498 -0.853 0.015
H 1.424 -1.784 -0.901
H -1.524 0.660 -2.418
H -1.963 0.496 -0.726
H -0.535 1.428 -1.174
H -1.958 -2.091 -1.112
H -1.421 -1.877 -2.767
H -0.454 -2.853 -1.651
H -0.252 -0.215 1.499
H -0.745 2.344 3.151
H 1.379 1.297 -0.494
H 0.876 1.696 2.517
H -2.569 0.949 2.590

Changing bonds at start, saddle and product (Å; atoms numbered as listed): C4–C7 1.55, 2.16, 3.64; C8–H21 1.09, 1.38, 3.49; C2–H21 3.07, 1.37, 1.08